Computed reactions and their energies (gas phase, electronic energies; relative to the pair in contact; products in contact; machine-learned potential, ±1.8 kJ/mol)

{"reactant": "C[S-].FCCCl", "reactions_kj_mol": [{"product": "CSCCF.[Cl-]", "reaction_energy": -132, "type": "substitution at carbon"}, {"product": "C=CF.CS.[Cl-]", "reaction_energy": -62, "type": "loss of chloride"}, {"product": "CSCCCl.[F-]", "reaction_energy": -6, "type": "substitution at carbon"}]}